Loss of methylamine, calculated (electronic energies, gas phase; products apart; closed-shell steps only)

(barrier, reaction energy; eV)
CNC(/C=C(/O)CO)NC>>CN.CN/C=C/C(=O)CO  2.13 ± 0.03  -0.24 ± 0.03
CC/C=N/C(N)NC>>CC/C=N/C=N.CN  2.36 ± 0.02  +0.71 ± 0.02
CNC(/C=C(/O)CO)NC>>C/N=C/C=C(/O)CO.CN  2.63 ± 0.03  +0.28 ± 0.03
NCS[C@@H]1C[C@H]1Cl>>CN.S=C1CC1Cl  2.68 ± 0.02  +1.55 ± 0.02
CC/C=N/C(N)NC>>C/C=C/N=C/N.CN  2.81 ± 0.02  +0.51 ± 0.02
C=C(CO)C(C)(NC)OC>>C=C(CO)C(=C)OC.CN  3.08 ± 0.03  +0.71 ± 0.03
C/N=C\CCN>>C=CN=C.CN  3.13 ± 0.09  +0.98 ± 0.02
CSCCC(=N)CN>>CN.CSCCC#N  4.40 ± 0.02  +0.34 ± 0.02
N=C(CN)ON>>CN.N#CON  4.66 ± 0.02  +1.45 ± 0.02
CCN(C)C(=N)CN>>CCN(C)C#N.CN  4.66 ± 0.02  +0.82 ± 0.02